Computed reactant, transition state and product (gas phase, no zero-point energy; ±0.6 kcal/mol)

N[C@@H]1OC[C@@H](O)[C@H]1CBr → N=C[C@H](CBr)[C@H](O)CO

Start (Å)
N -0.9 1.6 1.5
C -0.2 1.1 0.3
O -1.0 1.2 -0.9
C -1.3 -0.2 -1.3
C -0.1 -1.0 -0.9
O 1.1 -0.7 -1.7
C 0.2 -0.4 0.5
C 1.6 -0.6 0.9
Br 2.0 -0.1 2.7
H -1.1 2.5 1.4
H -1.7 1.0 1.7
H 0.7 1.7 0.1
H -2.2 -0.6 -0.9
H -1.4 -0.1 -2.4
H -0.3 -2.0 -0.9
H 0.8 -0.9 -2.6
H -0.5 -0.9 1.2
H 2.3 -0.1 0.3
H 1.9 -1.7 0.9

Saddle point (Å), 54.2 kcal/mol above the start
N -0.9 1.6 1.4
C 0.0 1.1 0.6
O -1.4 1.1 -0.8
C -1.4 -0.3 -1.2
C -0.1 -0.9 -0.9
O 0.9 -0.5 -1.7
C 0.2 -0.4 0.5
C 1.7 -0.7 0.9
Br 2.1 -0.1 2.7
H -0.9 2.6 1.5
H -1.7 1.3 0.5
H 0.8 1.7 0.2
H -2.2 -0.8 -0.7
H -1.6 -0.3 -2.3
H -0.1 -2.0 -0.8
H 0.7 -0.6 -2.6
H -0.4 -0.8 1.3
H 2.4 -0.2 0.3
H 1.8 -1.8 0.9

Product (Å), 4.6 kcal/mol from the start
N -0.6 1.9 0.5
C 0.2 1.1 1.0
O -1.9 0.7 -1.6
C -1.6 -0.6 -1.0
C -0.1 -0.8 -0.7
O 0.6 -0.2 -1.7
C 0.4 -0.3 0.7
C 1.8 -0.8 0.8
Br 2.4 -0.7 2.6
H -0.6 2.8 0.9
H -1.6 1.4 -0.9
H 0.9 1.5 1.8
H -2.2 -0.7 -0.1
H -2.0 -1.3 -1.7
H 0.0 -1.8 -0.8
H 0.0 0.5 -2.1
H -0.2 -0.9 1.4
H 2.5 -0.1 0.2
H 2.0 -1.8 0.5

Changing bonds at start, saddle and product (Å; atoms numbered as listed): N1-H11 1.01, 1.28, 1.83; C2-O3 1.44, 1.93, 3.39; O3-H11 2.64, 1.28, 0.98